[R]C=O with isoprene ([4+2] cycloaddition): computed barriers against R (gas phase, no zero-point energy; relative to separate molecules; lowest routes found)

R = 2-furyl: C=CC(=C)C.O=Cc1ccco1 → CC1=CCC(c2ccco2)OC1

barrier, eV
C=CC(=C)C.O=CC(F)(F)F → CC1=CCC(C(F)(F)F)OC1: 0.81 ± 0.03
C=CC(=C)C.O=C[SiH3] → CC1=CCC([SiH3])OC1: 0.95 ± 0.02
C=CC(=C)C.C=O → CC1=CCCOC1: 1.08 ± 0.01
C=CC(=C)C.O=CCO → CC1=CCC(CO)OC1: 1.16 ± 0.02
C=C(C)C=O.C=CC(=C)C → C=C(C)C1CC=C(C)CO1: 1.30 ± 0.02
C=CC(=C)C.O=CCCO → CC1=CCC(CCO)OC1: 1.32 ± 0.02
C=CC(=C)C.O=Cc1ccco1 → CC1=CCC(c2ccco2)OC1: 1.36 ± 0.02
C=CC(=C)C.COC=O → COC1CC=C(C)CO1: 1.71 ± 0.02